Isomers, calculated energies in kcal/mol (gas phase, no zero-point energy; best shapes found; from a machine-learned potential, ±0.5 kcal/mol)

O/C=C1/CC=NC1  0.0
O=C[C@]12CN[C@H]1C2  27.9
[O-]/C=C1\CC=[NH+]C1  37.1
[O-]/C=C1/CC=[NH+]C1  37.3
C=[NH+]C1C/C1=C/[O-]  73.2
O=C[C@@]12[CH-][C@@H]1[NH2+]C2  83.9